Lowest calculated barriers found (gas phase, no zero-point energy; relative to the pair in contact; products in contact)

Start: C/C=C/N(C)C.C=[N+]([O-])[O-]
* CC(C=[N+](C)C)CN([O-])[O-], Ea = 109 ± 9 kJ/mol, ΔE = +107 ± 9 kJ/mol
* CNC.C[N+](=O)[O-].[C-]#CC, Ea = 328 ± 3 kJ/mol, ΔE = +175 ± 3 kJ/mol
* CC[N+](=O)[O-].[CH-]=CN(C)C, Ea = 413 ± 3 kJ/mol, ΔE = +172 ± 3 kJ/mol